Easiest reactions found, calculated (gas phase, electronic energies; reactants and products apart; closed-shell steps only; from a machine-learned potential)

reaction, barrier, reaction energy (kJ/mol)
NCC/C(S)=C\CC(N)=O>>C=C(S)CCC(N)=O.C=N  218 ± 3  +96 ± 3
NCC/C(S)=C\CC(N)=O>>NCCC(=S)CCC(N)=O  241 ± 3  -22 ± 3
NCC/C(S)=C\CC(N)=O>>C=C/C(S)=C\CC(N)=O.N  250 ± 3  +53 ± 3
NCC/C(S)=C\CC(N)=O>>NCCC1(S)CCC(=O)N1  258 ± 3  -64 ± 3
NCC/C(S)=C\CC(N)=O>>C=C/C(S)=C\CN.NC=O  305 ± 3  +118 ± 3
CC[C@@H]1CC[C@]1(C)C(=O)CO>>C=O.CC[C@@H]1CC[C@]1(C)C=O  424 ± 9  +111 ± 2
C=C=C(O)CCl.ClC1COC=N1>>C=C=C(CCl)O[C@@H]1N[C@@H](Cl)CO1  124 ± 4  -44 ± 4
C=C=C(O)CCl.ClC1COC=N1>>C=C[C@@](O)(CCl)[C@H]1N=C(Cl)CO1  149 ± 4  -141 ± 4
C/C(S)=C(/C(=O)Cl)P(C)CO>>CC(=S)/C(=C(\O)Cl)P(C)CO  47 ± 3  +42 ± 3
C/C(S)=C(/C(=O)Cl)P(C)CO>>CC(=S)C(=C=O)P(C)CO.Cl  89 ± 3  +62 ± 3
C/C(S)=C(/C(=O)Cl)P(C)CO>>C=C(S)C(=C=O)P(C)CO.Cl  171 ± 3  +102 ± 3
C/C(S)=C(/C(=O)Cl)P(C)CO>>C/P=C(\C(=O)Cl)C(C)S.C=O  195 ± 3  +104 ± 3
C/C(S)=C(/C(=O)Cl)P(C)CO>>CP1COC(C)(S)/C1=C(\O)Cl  221 ± 3  +19 ± 3
CO[C@@H]1CO[C@@H](N)B1C>>COC1COC=[NH+][BH-]1C  173 ± 3  -82 ± 3
CO[C@@H]1CO[C@@H](N)B1C>>CO/C(CO)=[B-](\C)C=[NH2+]  204 ± 3  +31 ± 3
CO[C@@H]1CO[C@@H](N)B1C>>C/B=C(/COCN)OC  207 ± 3  +152 ± 3
CO[C@@H]1CO[C@@H](N)B1C>>COC1C[OH+][B-]1(C)C=N  208 ± 3  -18 ± 3
C=C(CC)C(Cl)=C=O>>CCC1=C(Cl)C(=O)C1  96 ± 2  -34 ± 2
C=C(CC)C(Cl)=C=O>>C=C1[C@@H](C)[C@]1(Cl)C=O  216 ± 9  +59 ± 2
C=C(CC)C(Cl)=C=O>>C=C1CCC(=O)C1Cl  228 ± 2  -93 ± 2
C=C(CC)C(Cl)=C=O>>C=C1CCC(O)=C1Cl  283 ± 2  -92 ± 2
C=C(CC)C(Cl)=C=O>>C=C=C(Cl)C(=O)CC  323 ± 2  +19 ± 2
C=C(CC)C(Cl)=C=O>>C#CCC.OC#CCl  373 ± 2  +308 ± 2
CO[C@@H]1C[C@@H](C)[C@]1(C)O>>C=C1[C@H](C)C[C@H]1OC.O  325 ± 2  +88 ± 2
CO[C@@H]1C[C@@H](C)[C@]1(C)O>>COC1CC(C)=C1C.O  330 ± 2  +69 ± 2
CO[C@@H]1C[C@@H](C)[C@]1(C)O>>CCCC(OC)C(C)=O  332 ± 2  -48 ± 2
CO[C@@H]1C[C@@H](C)[C@]1(C)O>>C.CO[C@@H]1C[C@@H](C)C1=O  382 ± 2  +56 ± 2
O=C=C=C1CCC12CO2>>O=C=C=C1CC=C1CO  282 ± 2  -36 ± 2